Calculated reactions (gas phase, electronic energies; relative to separate molecules; closed-shell steps only; machine-learned potential)

reactant: CP(C)[CH3:3].C[Si](C)(Cl)C[C:1](=O)[OH:2]
product: CP(C)[CH2:3][C:1](=O)C[Si](C)(C)Cl.[OH2:2]
bonds: broken C1-O2, C3-H4; formed C1-C3, O2-H4
barrier: 3.62 ± 0.04 eV

reactant: C=C(N)[BH:1]OC.C[N:2](O)[C:3](=O)Br
product: C=C(N)[B:1](OC)[N:2](C)O.O=[CH:3]Br
bonds: broken B1-H4, N2-C3; formed B1-N2, H4-C3
barrier: 0.69 ± 0.04 eV

reactant: C=C(BOC)[NH2:1].CN(O)[C:2](Br)=[O:3]
product: C=C(BOC)[NH:1][C:2](Br)(N(C)O)[OH:3]
bonds: broken N1-H4; formed N1-C2, H4-O3
barrier: 1.62 ± 0.04 eV

reactant: CN(O)[C:3](Br)=[O:4].COBC(=[CH2:1])[NH2:2]
product: COBC([CH2:1][C:3](Br)(N(C)O)[OH:4])=[NH:2]
bonds: broken N2-H5; formed C1-C3, H5-O4
barrier: 1.62 ± 0.04 eV

reactant: CN(C(=O)Br)[OH:3].COB[C:2](N)=[CH2:1]
product: COB[CH:2](N)[CH2:1][O:3]N(C)C(=O)Br
bonds: broken O3-H4; formed C1-O3, C2-H4
barrier: 2.34 ± 0.04 eV

reactant: CS[C:1]#[C:2]C(C)[S:3][SH:4]
product: CS/[CH:1]=[C:2]1\C(C)[S:3]1=[S:4]
bonds: broken S4-H5; formed C1-H5, C2-S3
barrier: 1.14 ± 0.02 eV

reactant: CC(SS)[C:3]#C[S:2][CH3:1]
product: CC(SS)[C:3](=C=[S:2])[CH3:1]
bonds: broken C1-S2; formed C1-C3
barrier: 2.76 ± 0.09 eV

reactant: C[Si:1](Cl)(COC(F)(F)F)[CH3:2].F[B:3](F)[F:4]
product: C[Si:1](Cl)(COC(F)(F)F)[F:4].F[B:3](F)[CH3:2]
bonds: broken Si1-C2, B3-F4; formed Si1-F4, C2-B3
barrier: 2.16 ± 0.04 eV

reactant: C[Si](Cl)(COC(F)(F)F)[CH3:1].F[B:2](F)[F:3]
product: C[Si](Cl)(COC(F)(F)F)[CH2:1][B:2](F)F.[FH:3]
bonds: broken C1-H4, B2-F3; formed C1-B2, H4-F3
barrier: 2.55 ± 0.04 eV

reactant: C[Si](C)(Cl)[CH2:1]OC(F)(F)F.F[B:2](F)[F:3]
product: C[Si](C)(Cl)[CH:1](OC(F)(F)F)[B:2](F)F.[FH:3]
bonds: broken C1-H4, B2-F3; formed C1-B2, H4-F3
barrier: 2.84 ± 0.04 eV